Calculated relative energies of isomers, kcal/mol (electronic energies, gas phase; best shapes found)

CC1=CC[C@@H](C)[C@@H]1C  0.0
C=C1CC[C@@H](C)[C@@H]1C  2.9 ± 0.3
C[C@@H]1[C@H]2C[C@H]2C[C@H]1C  12.2 ± 0.3

---

CC1CNCCP1N  0.0
CC1CNCCPN1  13.2 ± 0.6
CC/C=N/CCPN  17.5 ± 0.6
C/C=C/NCCPN  20.1 ± 0.6

---

COC(=S)C(C)=O  0.0
C=C(O)C(=S)OC  3.2 ± 0.5
CC1(O)COC1=S  7.8 ± 0.5
COC1=C(O)CS1  26.7 ± 0.5
COC1(S)CC1=O  40.9 ± 0.5

---

C#COC(=C=C)C(N)=O  0.0
C#COC#CCNC=O  22.3 ± 0.6
O=C=CCC#CC1NO1  28.4 ± 0.6
C#COC(=C=C)/C=[NH+]/[O-]  60.8 ± 0.6
C#COC(=C=C)C1NO1  70.8 ± 0.6

---

C=C(C)C1=C(O)PC1=O  0.0
C=C(C)C(=C=O)C(=O)P  2.5 ± 0.6
C=C(C)C(=C=O)C(O)=P  10.9 ± 0.6
C=C(C)C1=C(O)P=C1O  28.1 ± 0.7

---

CCO/C(N)=C/C(=O)N=O  0.0
CCOC(=N)/C=C(\O)N=O  0.6 ± 2.1
CC[OH+]C(=N)/C=C(/[O-])N=O  52.1 ± 2.1

---

NS/C=C1/CC(N)=C1O  0.0
C=C(N)C(O)=C=CSN  3.7 ± 0.6
CC(=[NH2+])C([O-])=C=CSN  16.7 ± 0.6

---

CC(C)=C1C=NN=C(O)C1  0.0
CC(C)=C1C=[NH+]N=C([O-])C1  5.2 ± 0.7
CC(C)=C1CN=NC(=O)C1  12.1 ± 0.7
CC(C)=C1C=C([O-])[NH+]=NC1  27.6 ± 2.2

---

CCC(=O)CCC(C)C  0.0
C/C=C(/O)CCC(C)C  12.2 ± 0.4
CCC1(O)CCC1(C)C  15.2 ± 0.4

---

C=C/C(N)=C/NS  0.0
C/C=C(\N)C1NS1  0.5 ± 0.5
C/C=C(\N)[CH-][S+]=N  11.9 ± 0.5